Lowest calculated barriers found (gas phase, no zero-point energy; reactants and products apart; closed-shell steps only; from a machine-learned potential)

From C1=CSCNO1.CC/C=C(\C)F
- C=C(F)[C@H](CC)[C@H]1CSCNO1: Ea = 171 ± 4 kJ/mol, ΔE = -88 ± 4 kJ/mol
- C/C=C\[C@](C)(F)[C@@H]1CONCS1: Ea = 197 ± 4 kJ/mol, ΔE = -79 ± 4 kJ/mol

---

From C=C(CBr)ON(C)O
- C=NO.CC(=O)CBr: Ea = 98 ± 2 kJ/mol, ΔE = -122 ± 2 kJ/mol
- CC(=O)CBr.CN=O: Ea = 106 ± 2 kJ/mol, ΔE = -68 ± 2 kJ/mol
- C=C(O)CBr.CN=O: Ea = 177 ± 2 kJ/mol, ΔE = -26 ± 2 kJ/mol
- C=NOC(=C)CBr.O: Ea = 231 ± 2 kJ/mol, ΔE = -85 ± 2 kJ/mol

---

From C=CC/C(=C/CS)CC
- C=CC/C(C=C)=C/C.S: Ea = 230 ± 3 kJ/mol, ΔE = 74 ± 3 kJ/mol
- C=CC/C(=C/C)CCS: Ea = 230 ± 9 kJ/mol, ΔE = -3 ± 3 kJ/mol
- C=C/C=C(\C=C)CC.S: Ea = 274 ± 3 kJ/mol, ΔE = 55 ± 3 kJ/mol
- C/C=C1\CCCC1CS: Ea = 278 ± 9 kJ/mol, ΔE = -80 ± 3 kJ/mol
- CC[C@]1(/C=C/S)C[C@@H]1C: Ea = 279 ± 3 kJ/mol, ΔE = 16 ± 3 kJ/mol